Loss of hydrogen, calculated reaction energy and barrier (electronic energies, gas phase; products apart; closed-shell steps only)

reaction energy, barrier in kcal/mol
[SiH3]C1=CCCC1 | [H][H].[SiH3]C1=CCC=C1 | +31.2 ± 0.4 | 64.5 ± 0.4
CC(C)(C)C[SiH](O)C=O | CC1(C)C[Si](O)(C=O)C1.[H][H] | +26.4 ± 0.6 | 81.9 ± 0.6
OB(O)C1=CCCC1 | OB(O)C1=CCC=C1.[H][H] | +31.0 ± 0.6 | 64.1 ± 0.6
CC(C)(C)C1=CCCC1 | CC(C)(C)C1=CCC=C1.[H][H] | +30.7 ± 0.4 | 64.6 ± 0.4
CPCC(C)[SiH3] | CC1CPC[SiH2]1.[H][H] | +7.9 ± 0.4 | 77.8 ± 0.5
CN/C(O)=C(/O)S | C/N=C(/O)C(O)=S.[H][H] | +17.1 ± 0.5 | 60.7 ± 0.5
OC1=CCCC1 | O=C1C=CCC1.[H][H] | +19.2 ± 0.2 | 95.7 ± 0.2
OC1=CCCC1 | OC1=CCC=C1.[H][H] | +31.9 ± 0.2 | 66.1 ± 0.3
SC1=CCCC1 | S=C1C=CCC1.[H][H] | +26.1 ± 0.4 | 75.9 ± 0.5
CCN/C(N)=C(/N)SC | CCNC(=N)C(=N)SC.[H][H] | +20.7 ± 0.6 | 72.7 ± 0.6
C1=CCCC1 | C1=CCC=C1.[H][H] | +30.7 ± 0.2 | 63.9 ± 0.2
BrC1C=CCC1 | BrC1=CC=CC1.[H][H] | +34.2 ± 0.4 | 67.8 ± 0.4